Addition, calculated (electronic energies, gas phase; relative to separate molecules; closed-shell steps only; machine-learned potential)

reaction energy, barrier in kcal/mol
- C=P.NCCC(=O)O → CPOC(=O)CCN: -30.9 ± 0.6, 14.7 ± 0.6
- C1=CCC=C1.C=CC=O → CC(C=O)C1C=CC=C1: -22.7 ± 0.4, 27.8 ± 0.4
- C=CC=O.OO → C=CC(O)OO: -12.6 ± 0.2, 34.2 ± 0.2
- NCC=O.O=P(O)(O)O → N/C=C\OP(O)(O)(O)O: 3.5 ± 0.6, 40.3 ± 0.7
- C=CC/C=C\C=O.O=CO → C=C/C=C/C(C=O)C(O)O: -4.4 ± 0.4, 42.0 ± 0.4
- C=CC=O.[SiH4] → CC([SiH3])C=O: -30.0 ± 0.3, 44.5 ± 0.4
- C1=CCC=C1.N#CCCN → N#CCCNC1C=CCC1: -13.7 ± 0.7, 45.5 ± 0.7
- C#C/C=C/C=O.CN(C)C → C#CC(/C=C\O)CN(C)C: -15.3 ± 0.7, 45.7 ± 2.1
- C/C=C/C=O.CO → CC(/C=C\O)CO: -17.0 ± 0.3, 49.9 ± 0.3
- C#N.CC(=O)NCN → C/C(=N/CN)OC=N: 10.4 ± 0.6, 51.4 ± 0.6
- NCOc1ccccc1.[SiH4] → NCOC1=CC([SiH3])C=CC1: 6.2 ± 0.7, 52.9 ± 0.7
- O=C/C=C/c1ccc(F)cc1.[SiH4] → O=C/C=C/C1=CCC(F)=CC1[SiH3]: 1.3 ± 0.8, 53.1 ± 0.8
- C=CC(=C)C.NC[SiH3] → C=C(C)C(C)[SiH2]CN: -27.6 ± 0.6, 54.3 ± 0.6
- C=CC=O.CP(C)C → CP(C)CCCC=O: -20.9 ± 0.6, 74.9 ± 0.6
- BO.NCc1ccc(C(F)(F)F)cc1 → BO[C@]1(C(F)(F)F)C=C[C@@H](CN)C=C1: 22.6 ± 1.0, 75.3 ± 1.1